Easiest reactions found, calculated (gas phase, electronic energies; relative to separate molecules; machine-learned potential, ±1.1 kcal/mol)

reaction, barrier, reaction energy (kcal/mol)
C=CN(O)C=C.CC1(OO)ON2N(O)N21>>C=CN(O)[C@H](C)OO[C@@]1(C)ON2N(O)N21,22.6,-21.3